Isomers by computed energy, kcal/mol (electronic energies, gas phase; best shapes found; ±0.5 kcal/mol)

isomer,energy
NC=C=C(N)C=O,0.0
NC#C/C(N)=C/O,11.4
N=C=[C-]/C([NH3+])=C/O,54.5

---

isomer,energy
C[SiH]1CCC=C1S,0.0
C[SiH2]CCC=C=S,27.4
C[SiH2]CCC#CS,39.9
S[C]C1CC[SiH2]C1,61.6